Calculated reaction path (gas phase, no zero-point energy; ±0.6 kcal/mol)

CSN=C=C(Cl)CN → C=S.N#CC(Cl)CN

Reactant (Å):
C 0.74 1.35 -2.40
S -0.64 2.40 -1.95
N -1.36 1.57 -0.66
C -0.95 0.50 -0.23
C -0.57 -0.64 0.31
Cl -1.22 -2.13 -0.32
C 0.36 -0.76 1.49
N -0.23 -1.31 2.69
H 1.44 1.25 -1.57
H 0.39 0.37 -2.71
H 1.23 1.84 -3.23
H 0.76 0.23 1.71
H 1.20 -1.40 1.21
H -0.56 -2.26 2.52
H -1.04 -0.77 2.96

Transition state (Å), 27.2 kcal/mol above it:
C 0.35 0.90 -2.17
S -0.84 2.11 -2.17
N -1.97 1.57 -0.24
C -1.42 0.59 0.11
C -0.46 -0.41 0.10
Cl -1.00 -1.99 -0.39
C 0.67 -0.40 1.11
N 0.35 -0.97 2.41
H 0.10 0.21 -1.13
H 0.27 0.13 -2.92
H 1.37 1.22 -1.96
H 0.98 0.63 1.24
H 1.50 -0.95 0.68
H 0.07 -1.94 2.31
H -0.41 -0.47 2.84

Product (Å), at -8.6 kcal/mol:
C 0.50 0.90 -4.14
S -0.57 0.55 -2.99
N -2.13 1.27 0.48
C -1.25 0.52 0.46
C -0.11 -0.39 0.51
Cl -0.69 -2.06 0.25
C 0.63 -0.28 1.84
N -0.15 -0.54 3.03
H 0.54 -0.17 -0.33
H 0.19 1.23 -5.12
H 1.57 0.83 -3.97
H 1.04 0.73 1.90
H 1.47 -0.98 1.81
H -0.54 -1.47 3.00
H -0.92 0.11 3.11

Bond lengths, start to saddle to product (Å; atoms in order): C1-H9 1.09, 1.27, 3.95; S2-N3 1.69, 2.30, 3.87; C5-H9 3.33, 1.48, 1.09